Calculated reactions, lowest barriers found (gas phase, no zero-point energy; reactants and products apart; closed-shell steps only)

Reactant: C=NC(CC(C)(O)O)OO
Product: C=NC(CC(C)=O)OO.O
Barrier: 1.85 ± 0.03 eV
Reaction energy: 0.48 ± 0.03 eV

Reactant: C=NC(CC(C)(O)O)OO
Product: C[C@]1(O)C[C@H](OO)NCO1
Barrier: 2.36 ± 0.03 eV
Reaction energy: -0.32 ± 0.03 eV

Reactant: C=NC(CC(C)(O)O)OO
Product: C=NC(/C=C(\C)O)OO.O
Barrier: 3.25 ± 0.03 eV
Reaction energy: 1.00 ± 0.03 eV

Reactant: C=NC(CC(C)(O)O)OO
Product: C.C=NC(CC(=O)O)OO
Barrier: 3.71 ± 0.03 eV
Reaction energy: 0.01 ± 0.03 eV

---

Reactant: NNCCl.O=CC(F)(F)Cl
Product: NN(CCl)C(O)C(F)(F)Cl
Barrier: 1.19 ± 0.03 eV
Reaction energy: -0.78 ± 0.03 eV

Reactant: NNCCl.O=CC(F)(F)Cl
Product: OC(NNCCl)C(F)(F)Cl
Barrier: 1.20 ± 0.03 eV
Reaction energy: -0.89 ± 0.03 eV

Reactant: NNCCl.O=CC(F)(F)Cl
Product: [O-]C(Cl)C(F)(F)[NH2+]NCCl
Barrier: 1.48 ± 0.03 eV
Reaction energy: 0.71 ± 0.03 eV

Reactant: NNCCl.O=CC(F)(F)Cl
Product: Cl.NN(CCl)C(F)(F)C=O
Barrier: 2.07 ± 0.03 eV
Reaction energy: -0.38 ± 0.03 eV

---

Reactant: C#CC#CC=C=CC
Product: C#C/C=C1C=C\1C=C
Barrier: 2.41 ± 0.02 eV
Reaction energy: 0.34 ± 0.02 eV

Reactant: C#CC#CC=C=CC
Product: C#CC=C=CC#CC
Barrier: 2.86 ± 0.01 eV
Reaction energy: 0.11 ± 0.01 eV

Reactant: C#CC#CC=C=CC
Product: CC=C1C=C=C=C=C1
Barrier: 2.93 ± 0.02 eV
Reaction energy: 1.70 ± 0.09 eV

---

Reactant: CC(C)(C)C(P)(S)Br
Product: Br.CC(C)(C)C(P)=S
Barrier: 1.41 ± 0.02 eV
Reaction energy: 0.56 ± 0.03 eV

Reactant: CC(C)(C)C(P)(S)Br
Product: Br.CC(C)(C)C(=P)S
Barrier: 1.43 ± 0.02 eV
Reaction energy: 0.54 ± 0.03 eV

Reactant: CC(C)(C)C(P)(S)Br
Product: CC(C)(C)C(=S)[PH3]Br
Barrier: 1.66 ± 0.02 eV
Reaction energy: 0.78 ± 0.03 eV

Reactant: CC(C)(C)C(P)(S)Br
Product: CC(C)(C)C(=P)Br.S
Barrier: 2.54 ± 0.02 eV
Reaction energy: 0.68 ± 0.02 eV